Calculated barriers (gas phase, electronic energies; closed-shell steps only; from a machine-learned potential, ±3 kJ/mol)

reactant: Cc1ccc([CH2:1][CH2:2][F:3])cc1
product: Cc1ccc([CH:1]=[CH2:2])cc1.[FH:3]
bonds: broken C1-H4, C2-F3; formed F3-H4
barrier: 257 kJ/mol